Calculated reactions, lowest barriers found (electronic energies, gas phase; products apart; closed-shell steps only)

CCN1COCC1=O

| product | barrier (kcal/mol) | reaction energy (kcal/mol) |
|---|---|---|
| C=C.OC1=NCOC1 | 62 ± 1 | 33 ± 1 |
| CCN1COC=C1O | 82 ± 1 | 31 ± 1 |
| CC/N=C/OCC=O | 86 ± 1 | 20 ± 1 |
| CC[NH+]1COC=C1[O-] | 90 ± 1 | 43 ± 1 |
| C=NC(=O)COCC | 90 ± 1 | 24 ± 1 |
| C=C(O)N(C=O)CC | 103 ± 1 | 3 ± 1 |

---

CC1(N=C=O)CC1

| product | barrier (kcal/mol) | reaction energy (kcal/mol) |
|---|---|---|
| CC1=NC(=O)CC1 | 56 ± 1 | -19 ± 1 |
| C=C/C(C)=N\C=O | 64 ± 2 | 6 ± 1 |
| C=CC(C)N=C=O | 66 ± 1 | -5 ± 1 |
| C=C(C)COC#N | 68 ± 1 | 19 ± 1 |
| C=C1CC1.N#CO | 69 ± 1 | 55 ± 1 |
| C=C(CC)N=C=O | 74 ± 2 | -9 ± 1 |
| CC1=CC1.N#CO | 74 ± 1 | 67 ± 1 |
| C=C1CC1.N=C=O | 78 ± 1 | 31 ± 1 |
| CC1=CC1.N=C=O | 85 ± 1 | 42 ± 1 |

---

COC1(C)NC1=N

| product | barrier (kcal/mol) | reaction energy (kcal/mol) |
|---|---|---|
| CC1=NC1=N.CO | 52 ± 1 | 18 ± 1 |
| CNC(=N)C(C)=O | 56 ± 1 | -48 ± 1 |
| COC1(C)N=C1N | 68 ± 1 | -8 ± 1 |
| COC(C)NC#N | 81 ± 1 | -30 ± 1 |